Computed reactant, transition state and product (electronic energies, gas phase; ±0.6 kcal/mol)

CCC1(C)C(=O)P1C → CC/C(C)=P\C.[C-]#[O+] (retro-[2+1] cycloaddition)

Start (Å)
C 1.97 0.22 -0.15
C 0.86 -0.07 0.84
C -0.47 0.51 0.42
C -0.58 2.02 0.45
C -1.70 -0.20 0.76
O -2.28 -0.71 1.68
P -1.50 -0.16 -1.08
C -0.94 -1.92 -1.23
H 2.92 -0.20 0.18
H 1.74 -0.22 -1.13
H 2.11 1.29 -0.30
H 1.11 0.34 1.82
H 0.76 -1.15 0.98
H 0.14 2.48 -0.23
H -0.39 2.39 1.46
H -1.57 2.36 0.16
H -1.77 -2.50 -1.63
H -0.11 -1.98 -1.94
H -0.64 -2.37 -0.29

Saddle point (Å), 29.8 kcal/mol above the start
C 2.07 0.10 0.24
C 0.71 -0.07 0.91
C -0.41 0.59 0.16
C -0.50 2.09 0.24
C -1.98 -0.63 0.82
O -2.31 -0.70 1.95
P -1.57 -0.26 -0.82
C -0.92 -1.81 -1.55
H 2.86 -0.36 0.84
H 2.08 -0.37 -0.74
H 2.32 1.15 0.12
H 0.75 0.35 1.92
H 0.51 -1.14 1.04
H 0.41 2.57 -0.14
H -0.62 2.42 1.28
H -1.34 2.48 -0.33
H -1.75 -2.51 -1.69
H -0.50 -1.55 -2.52
H -0.16 -2.27 -0.93

Product (Å), -8.2 kcal/mol from the start
C 2.02 0.31 -0.46
C 0.82 -0.04 0.43
C -0.44 0.63 -0.04
C -0.62 2.05 0.40
C -1.59 -1.50 2.40
O -1.96 -0.74 3.15
P -1.62 -0.05 -1.02
C -1.01 -1.77 -1.32
H 2.93 -0.15 -0.08
H 1.85 -0.05 -1.48
H 2.17 1.38 -0.51
H 1.03 0.29 1.45
H 0.70 -1.12 0.47
H 0.24 2.65 0.11
H -0.68 2.10 1.49
H -1.51 2.50 -0.02
H -1.66 -2.24 -2.06
H 0.01 -1.79 -1.71
H -1.05 -2.36 -0.41

Bond lengths, start to saddle to product (Å; atoms in order): C3-C5 1.46, 2.10, 3.44; C5-P7 1.85, 1.73, 3.72